Loss of methylamine, calculated (gas phase, electronic energies; products apart; closed-shell steps only)

(barrier, reaction energy; kJ/mol)
- CNC1(N)CCOC1 → CN.N=C1CCOC1: 226 ± 2, 63 ± 2
- CC/C(C)=C(/C)SNC → C/C=C(\C)C(C)=S.CN: 232 ± 9, 32 ± 3
- CC(=O)O/C(CCN)=N/O → C=C(N=O)OC(C)=O.CN: 259 ± 3, 172 ± 3
- CC/C(C)=C(/C)SNC → C=C(CC)C(C)=S.CN: 262 ± 3, 41 ± 3
- NCC/C(=N\O)OC(F)(F)F → C=C(N=O)OC(F)(F)F.CN: 281 ± 3, 184 ± 3
- NCC/C=N\O → C=CN=O.CN: 282 ± 2, 165 ± 2
- NCC(N)(S)CNN → CN.NNCC(N)=S: 312 ± 9, 16 ± 2
- CN(C)/C(CCN)=N/O → C=C(N=O)N(C)C.CN: 329 ± 9, 185 ± 3
- C/C(CN)=N/O → CC#[N+][O-].CN: 334 ± 2, 140 ± 2
- COC/C(CN)=N/O → CN.COCC#[N+][O-]: 338 ± 2, 151 ± 2